Easiest computed reactions found for C#CC#N, by partner (electronic energies, gas phase; relative to separate molecules)

| partner | products | barrier (kJ/mol) | reaction energy (kJ/mol) |
|---|---|---|---|
| borane | BC(=C)C#N | -10 ± 1 | -228 ± 2 |
| nitrone | CN1CC(C#N)=CO1 | 38 ± 3 | -210 ± 2 |
| formonitrile oxide | N#Cc1cnoc1 | 54 ± 2 | -334 ± 2 |
| cyclopentadiene | N#CC1=C[C@H]2C=C[C@@H]1C2 | 68 ± 3 | -158 ± 3 |
| 1-methoxybutadiene | COC1C=CCC=C1C#N | 73 ± 3 | -246 ± 3 |
| hydrazine | N#C/[C-]=C\[NH2+]N | 77 ± 2 | +66 ± 2 |
| formic acid | C#CC(=N)OC=O | 111 ± 2 | +7 ± 2 |
| pyridine | N#CC1=C[C@H]2C=C[C@@H]1C=N2 | 126 ± 3 | -72 ± 3 |
| aniline | N#CC1=C[C@H]2C=C[C@@H]1C(N)=C2 | 139 ± 3 | -45 ± 3 |
| hydrogen cyanide | C1=C=NC=NC=1 | 155 ± 2 | +62 ± 2 |
| phosphine | C#CC(=N)P | 224 ± 2 | -30 ± 1 |